[R]NC(C)=O with 1,3-butadiene (addition): computed barriers against R (electronic energies, gas phase; relative to separate molecules; closed-shell steps only; lowest routes found)

R = oxiranyl: C=CC=C.CC(=O)NC1CO1 → C/C=C\CCC(=O)NC1CO1

barrier, reaction energy (kcal/mol)
- oxiranyl  50.4 ± 2.1  -21.9 ± 0.8
- cyclobutyl  52.6 ± 2.2  -21.9 ± 0.8
- H  53.8 ± 2.1  -21.6 ± 0.6
- carboxy  58.1 ± 2.1  -15.8 ± 0.8
- formyl  59.2 ± 2.1  -14.8 ± 0.7